Calculated relative energies of isomers, eV (gas phase, electronic energies; best shapes found; ±0.03 eV)

isomer,energy
C=CC1=C(C)CC(=O)O1,0.00
C=C1CC(=O)O/C1=C/C,0.18
C=Cc1oc(O)cc1C,0.52
C=CC(=O)/C(C)=C\C=O,1.02
C=CC(=O)C(C)C=C=O,1.07
CC12CC=C1OC(=O)C2,1.17

isomer,energy
C=C=C(N=C)[C@@H](C)[C@H](C)Cl,0.00
C=C=C(N=C)[C@@H](C)[C@@H](C)Cl,0.04
C=C1/C(=C(/C)C(C)Cl)N1C,0.64
CC1=C(/C(C)=C(\C)Cl)N1C,1.21

isomer,energy
C=NC(C)(O)CCC=N,0.00
CN1NC=CCC1(C)O,0.47
CNN/C=C\CC(C)=O,0.70
CNN/C=C\C=C(\C)O,0.93
CNN/C=C\C=C(/C)O,1.12
C=C(O)C/C=C\NNC,1.30
CN1[NH2+]C=C[CH-]C1(C)O,2.38

isomer,energy
S=NN1C=CCC1,0.00
N#SN1C=CCC1,0.38
[S-]N[N+]1=CC=CC1,0.93
SN1C2C=CCN21,1.02

isomer,energy
C=CC(N)(PC)C(=C)O[SiH3],0.00
C=C[C@@](N)(PC)[C@H]([SiH3])C=O,0.67
CP[C@]1(N)[C@H](C)[SiH2][C@@]12CO2,1.40
C[C@H]1P(C)[C@@]1(N)[C@@]1([SiH3])CO1,1.43
C=C[C@@](N)(PC)[C@@]1([SiH3])CO1,1.66
C=CC(N)(PC)C(=[SiH2])CO,1.97

isomer,energy
Cn1c(N)coc1=N,0.00
CN(C#N)/C(N)=C\O,0.73
Cn1c([NH-])coc1=[NH2+],1.04
C[NH+]1C(=N)OC=C1[NH-],2.13
CN(C(=N)O)C1=[C-][NH2+]1,3.30